Isomers by computed energy, kcal/mol (gas phase, electronic energies; best shapes found)

CC1=NNC=CC1 < C=C1CCC=[NH+][N-]1 < C=C1CCC2NN12
0, 23 ± 1, 25 ± 1

C=C1CC2(C)C=C(O1)SC2 < C=C1CC2(C)[CH-][S+]=C(C2)O1 < C=C([O-])CC1(C)C=C=[S+]C1
0, 2 ± 2, 18 ± 2